Partners for CC(=O)CN=C=O: lowest computed barriers found (electronic energies, gas phase; relative to separate molecules; closed-shell steps only; ±0.03 eV)

| partner | products | barrier (eV) | reaction energy (eV) |
|---|---|---|---|
| formic acid | CC(O)(CN=C=O)OC=O | 0.42 | -0.39 |
| dimethylborane | CB(C)O/C=N/CC(C)=O | 0.48 | -1.62 |
| methyl azide | CC(=O)Cn1nnn(C)c1=O | 1.08 | -1.24 |
| hydrazine | CC(O)(CN=C=O)NN | 1.23 | -0.64 |
| methanethiol | CSC(=O)NCC(C)=O | 1.43 | -0.98 |
| hydrogen fluoride | CC(O)(F)CN=C=O | 1.48 | -0.41 |
| imidazole | C/C(=C/N=C=O)OC1CN=CN1 | 1.72 | 0.49 |
| ethanol | CCO/C(O)=N\CC(C)=O | 1.79 | -0.22 |
| methyl vinyl ether | CO/C=C/C(=O)NCC(C)=O | 2.15 | -1.01 |
| trimethylphosphine | CP(C)CC(C)(O)CN=C=O | 3.48 | -0.46 |